Addition: 15 computed examples (gas phase, no zero-point energy; relative to separate molecules; closed-shell steps only; machine-learned potential)

barrier, reaction energy in kcal/mol
- Clc1conc1Br.OC1=CCNO1 → O=C1ONC[C@@H]1[C@]1(Cl)CON=C1Br: 33 ± 1, -32 ± 1
- C=CO/C=C/C.CC1N/C1=C\Cl → C/C=C/O[C@@H](C)[C@@H](Cl)C1=N[C@H]1C: 28 ± 1, -31 ± 1
- C#CC1=CC1.CC1C=NPO1 → C#CC1([C@@H]2N=PO[C@H]2C)CC1: 12 ± 1, -61 ± 1
- CC(N)SCO.N#C/N=C/C=S → CC(NC(=N)/N=C/C=S)SCO: 52 ± 1, -20 ± 1
- C=C1CN=C1P.CC(P)(Cl)CN → C[C@@]1(P[C@](C)(Cl)CN)CN=C1P: 40 ± 1, -26 ± 1
- C=C1N[SiH]1C.CC1=C[SiH]1N → C=C1[C@@H](C[C@H]2N[Si@@H]2C)[Si@H]1N: 39 ± 1, -17 ± 1
- CN1NC1=O.N=C=CC1CO1 → CN1N[C@@]1(O)[C@@H](C#N)[C@@H]1CO1: 16 ± 1, -41 ± 1
- O=C1CCC1O.[C-]#[N+]C/C=C/O → O/C=C/[CH-][N+]#C[C@@]1(O)CC[C@@H]1O: 37 ± 1, 7 ± 1
- C1=C2CN2CC1.CC(=S)CC=O → C/C(=C\C=O)SC12CCCN1C2: 11 ± 1, -57 ± 1
- C=NOC(N)F.CC(=S)C1NP1 → C/C(SCNOC(N)F)=C1\NP1: 35 ± 1, 2 ± 1
- NNC(=O)F.S=C1CC=CS1 → N/N=C(/F)OC1CSC(=S)C1: 49 ± 1, 7 ± 1
- CO/N=C(\S)Br.[C-]#[N+]CC=N → CO/N=C(/Br)S/C=N\CC=N: 24 ± 1, -20 ± 1
- C#CNCN=S.C=C1CC(N)=N1 → CC1(C=C=NCN=S)CC(N)=N1: 32 ± 2, -41 ± 2
- CC(O)(O)CCl.CC/N=C/ON → CCN[C@@H](ON)O[C@@](C)(O)CCl: 27 ± 1, -12 ± 1
- CC(O)/C=C/S.CC1(CF)CC1 → C[C@@H](O)C[C@H](S)CC1(CF)CC1: 91 ± 1, -23 ± 1